Calculated reactions, lowest barriers found (gas phase, electronic energies; from a machine-learned potential, ±0.6 kcal/mol)

C=C(O)C(CF)=C(C)C
- C=C(C)/C(CF)=C(\C)O: barrier 37 kcal/mol; reaction energy -3 kcal/mol
- CC1(C)CC(O)=C1CF: barrier 41 kcal/mol; reaction energy 3 kcal/mol
- CC(C)C1(CF)CC1=O: barrier 56 kcal/mol; reaction energy 13 kcal/mol
- C=C1OC1(CF)C(C)C: barrier 69 kcal/mol; reaction energy 20 kcal/mol